Calculated barriers for different R in [R]C#N with imidazole ([4+2] cycloaddition) (gas phase, no zero-point energy; relative to separate molecules; lowest routes found; ±3 kJ/mol)

R = dimethylamino: CN(C)C#N.c1c[nH]cn1 → CN(C)C1=N[C@H]2N=C[C@@H]1N2

barrier, kJ/mol
N#COC(F)(F)F.c1c[nH]cn1 → FC(F)(F)OC1=N[C@H]2N=C[C@@H]1N2: 106
N#CC#N.c1c[nH]cn1 → N#CC1=N[C@H]2N=C[C@@H]1N2: 130
N#CS.c1c[nH]cn1 → SC1=N[C@H]2N=C[C@@H]1N2: 141
CN(C)C#N.c1c[nH]cn1 → CN(C)C1=N[C@H]2N=C[C@@H]1N2: 148
C#N.c1c[nH]cn1 → C1=N[C@@H]2N=C[C@H]1N2: 160
CCC#N.c1c[nH]cn1 → CCC1=N[C@H]2N=C[C@@H]1N2: 170